Calculated relative energies of isomers, kJ/mol (gas phase, electronic energies; best shapes found; from a machine-learned potential, ±4 kJ/mol)

| isomer | energy |
|---|---|
| CB(C)SC(C)c1ccc(Cl)cc1 | 0 |
| CB(C)SCCc1ccc(Cl)cc1 | 0 |
| C[BH-](C)[S+]1CC1c1ccc(Cl)cc1 | 171 |
| C=C([SH+][BH-](C)C)c1ccc(Cl)cc1 | 195 |